Calculated reaction energies (gas phase, electronic energies; products apart; from a machine-learned potential, ±2 kJ/mol)

C=C1C=COC1(C)O
1. C=C(CC=O)C(C)=O; reaction energy -5 kJ/mol
2. C=C(/C=C\O)C(C)=O; reaction energy 1 kJ/mol
3. CC(=O)/C(C)=C\C=O; reaction energy -3 kJ/mol
4. C=C(O)C(=C)/C=C\O; reaction energy 65 kJ/mol
5. CC1(O)C/C1=C/C=O; reaction energy 120 kJ/mol  ([1,5] shift of a group)
6. C=C(O)C(=C)CC=O; reaction energy 41 kJ/mol
7. C.C=C1C=COC1=O; reaction energy 6 kJ/mol  (loss of methane)

* * *

F[C@@H]1CO[C@H]2O[C@H]21
1. O=C1COCC1F; reaction energy -57 kJ/mol
2. C=CF.O=CC=O; reaction energy 57 kJ/mol
3. FC1[CH-][O+]=COC1; reaction energy 170 kJ/mol  (ring opening)
4. C1=C[C@@H]2O[C@@H]2O1.F; reaction energy 46 kJ/mol  (loss of hydrogen fluoride)
5. O=C[C@@H]1OC[C@H]1F; reaction energy 22 kJ/mol
6. O=C1CC(F)CO1; reaction energy -166 kJ/mol
7. F[C@H]1[C@H]2OC[C@@H]1O2; reaction energy 34 kJ/mol
8. OC1C=C(F)CO1; reaction energy -48 kJ/mol